[R]CN=C=N with formic acid (addition): calculated barriers against R (gas phase, electronic energies; relative to separate molecules; lowest routes found; machine-learned potential, ±0.6 kcal/mol)

R = cyano: N#CCN=C=N.O=CO → N#CCNC(=N)OC=O

R,barrier relative to R = H / kcal/mol,reaction energy / kcal/mol
acetyl,3,-17
hydroxymethyl,-1,-16
silyl,1,-16
H,0,-16
oxiranyl,2,-17
fluoro,2,-18
cyano,3,-17
acetoxy,1,-19
dihydroxyboryl,-1,-19
bromo,2,-18
2-hydroxyethyl,3,-16
methoxycarbonyl,2,-17
methoxy,6,-17
chloro,2,-18
(R = H: 11 kcal/mol)